Computed barriers and reaction energies (gas phase, no zero-point energy; relative to separate molecules)

CO/C=C/[CH:4]=[CH2:3].O=C1OC(=O)[CH:1]=C1[CH:2](F)F → CO/C=C/[CH2:4][CH2:3][CH:1]1C(=O)OC(=O)C1=[C:2](F)F (addition): broken C2-H5; formed C1-C3, H5-C4; Ea = 35.9 ± 2.3 kcal/mol   energy change -18.8 ± 1.1 kcal/mol

C=[CH:3]/C=[CH:4]/OC.O=C1C=C(C(F)F)[C:2](=[O:1])O1 → C=[C:3]=C[C@H:4](OC)[C@@:2]1([OH:1])OC(=O)C=C1C(F)F (addition): broken C3-H5; formed O1-H5, C2-C4; Ea = 50.1 ± 1.1 kcal/mol   energy change 6.2 ± 1.1 kcal/mol